Calculated relative energies of isomers, kcal/mol (gas phase, electronic energies; best shapes found)

| isomer | energy |
|---|---|
| C[C@@H]1C[C@@H]1[Si@@H](C)Cl | 0.0 |
| C/C=C/C[SiH2]CCl | 36.6 ± 0.5 |
| CC/C=C\[SiH2]CCl | 39.0 ± 0.5 |
| C=CC(C)[SiH2]CCl | 40.1 ± 0.5 |
| C=CCC[SiH2]CCl | 41.2 ± 0.5 |
| C[C@@H]1C[C@@H]1[SiH2]CCl | 44.5 ± 0.5 |

---

| isomer | energy |
|---|---|
| C=C/C=C(\C)C(F)F | 0.0 |
| C=C(/C=C/C)C(F)F | 0.5 ± 0.6 |
| C=C(C)C(=C)C(F)F | 1.0 ± 0.6 |
| C=CCC(=C)C(F)F | 4.8 ± 0.6 |
| C=C(C(F)F)C1CC1 | 10.5 ± 0.6 |

---

| isomer | energy |
|---|---|
| C/C=C/C(=C\CC)CC(=O)O | 0.0 |
| C=C/C=C(\CCC)CC(=O)O | 1.6 ± 0.5 |
| CC/C=C(/CC(=O)O)C1CC1 | 11.3 ± 0.4 |
| CC[C@@H]1O[C@@H](O)CC1=C1CC1 | 36.0 ± 0.5 |
| CCC1C(=C2CC2)CC1(O)O | 49.4 ± 0.5 |

---

| isomer | energy |
|---|---|
| C=CC/C(=C/CCO)B(O)O | 0.0 |
| C=C/C=C(\CCCO)B(O)O | 1.7 ± 0.8 |
| OCC/C=C(\B(O)O)C1CC1 | 5.0 ± 0.8 |
| OB(O)[C@@H](C1CC1)[C@H]1CCO1 | 23.0 ± 0.8 |
| O[B-](O)=C(CCC=[OH+])C1CC1 | 62.0 ± 2.1 |

---

| isomer | energy |
|---|---|
| C/C=C/C(=C/CF)CC(=O)O | 0.0 |
| C=C/C=C(\CCF)CC(=O)O | 0.8 ± 0.8 |
| C=CC/C(=C/CF)CC(=O)O | 6.9 ± 0.8 |
| O=C(O)C/C(=C\CF)C1CC1 | 11.1 ± 0.8 |
| CC[C@@H]1/C(=C\C(=O)O)[C@H]1CF | 16.7 ± 0.8 |
| OC1(O)CC1(/C=C\F)C1CC1 | 48.3 ± 0.8 |

---

| isomer | energy |
|---|---|
| CC(C)C1=CCCC1P(C)C | 0.0 |
| C=CC/C(=C\P(C)C)C(C)C | 18.7 ± 0.8 |
| CC(C)/C(=C/P(C)C)C1CC1 | 25.2 ± 0.8 |